Loss of methane, calculated (gas phase, electronic energies; products apart; closed-shell steps only)

reaction energy, barrier in kcal/mol
C/C(O)=C(\N)F>>C.NC(F)=C=O  28.8 ± 0.4  96.6 ± 0.4
CNCC(C)(NC)OOC>>C.C/N=C(/CNC)OOC  17.1 ± 0.7  98.7 ± 0.7
COC(=O)C(=O)C(C)O>>C.COC(=O)C(=O)C=O  21.5 ± 0.4  97.4 ± 0.4
CO[C@H]([SiH3])C[C@H](C)N>>C.COC([SiH3])CC=N  17.5 ± 0.6  87.0 ± 2.1
COC(N)CC(C)=O>>C.COC1CC(=O)N1  12.0 ± 0.6  94.6 ± 0.6
CO[C@]1(C)C[C@H](C)CO[C@@H]1N>>C.COC1=C[C@H](C)CO[C@@H]1N  18.5 ± 0.8  97.7 ± 2.2
CCC(C)(C)C(=N)CSC>>C.C=CC(C)(C)C(=N)CS  20.8 ± 0.7  96.4 ± 2.1
C=CC(C)(O)C#CCOC>>C.C=CC(=O)C#CCOC  7.0 ± 0.4  90.1 ± 0.4
CO[C@H]([C@H](C)O)[C@H](C)/C=C/O>>C.C[C@H](O)C(=O)[C@H](C)/C=C/O  -5.4 ± 0.4  92.1 ± 2.0
C=CC(N)/C(=C/C)CC>>C.C=CC(=C)C(N)C=C  20.4 ± 0.6  80.8 ± 2.1
CC(=S)C1(S)CCC1>>C.S=C1SC12CCC2  19.5 ± 0.6  77.6 ± 0.6
CCCC(C)(O)N(C)N>>C.CCCC(=O)N(C)N  -4.5 ± 0.6  75.1 ± 0.6
CCN(CN)COC>>C.CCN(C=O)CN  -20.1 ± 0.6  96.4 ± 0.6
C[BH2-][SH+]C>>B[SH+][CH2-].C  66.2 ± 0.3  78.2 ± 0.3